Calculated reaction path (electronic energies, gas phase; ±3 kJ/mol)

NC(=O)CC(=O)C(=O)CCCl → NC1=CC(=O)C(O)(CCCl)O1

Start (Å)
C -0.32 0.34 1.98
C -0.53 1.05 0.67
O -1.34 1.93 0.50
C 0.41 0.64 -0.46
O 1.55 0.33 -0.18
C -0.14 0.69 -1.85
C -0.57 -1.14 1.75
N -0.38 -1.94 2.82
O -0.93 -1.55 0.66
C 0.91 0.34 -2.88
Cl 0.22 0.40 -4.52
H 0.70 0.50 2.33
H -1.02 0.74 2.72
H -0.98 -0.00 -1.89
H -0.55 1.68 -2.02
H -0.03 -1.59 3.68
H -0.51 -2.93 2.70
H 1.74 1.03 -2.85
H 1.29 -0.67 -2.73

Saddle point (Å), 182 kJ/mol above the start
C -0.23 0.47 1.98
C -0.73 1.22 0.83
O -1.48 2.16 0.70
C 0.15 0.71 -0.32
O 1.36 0.69 0.05
C -0.26 0.65 -1.74
C -0.34 -0.92 1.61
N -0.34 -1.89 2.55
O -0.39 -1.23 0.39
C 0.76 -0.07 -2.59
Cl 0.22 -0.11 -4.29
H 1.10 0.67 1.20
H -0.45 0.79 2.99
H -1.23 0.18 -1.80
H -0.38 1.69 -2.07
H -0.37 -1.66 3.52
H -0.46 -2.84 2.26
H 1.73 0.43 -2.57
H 0.88 -1.10 -2.27

Product (Å), 20 kJ/mol from the start
C -0.80 0.50 1.96
C -0.38 1.40 0.94
O -0.52 2.60 0.80
C 0.39 0.55 -0.10
O 1.68 0.99 -0.31
C -0.34 0.46 -1.42
C -0.28 -0.72 1.64
N -0.34 -1.89 2.31
O 0.43 -0.78 0.51
C 0.41 -0.40 -2.42
Cl -0.50 -0.49 -3.95
H 1.99 1.47 0.46
H -1.37 0.75 2.84
H -1.33 0.05 -1.24
H -0.45 1.47 -1.80
H -0.99 -1.98 3.07
H -0.03 -2.72 1.84
H 1.39 0.01 -2.65
H 0.53 -1.42 -2.06

Changing bonds at start, saddle and product (Å; atoms numbered as listed): C1–H12 1.09, 1.55, 3.31; C4–O9 2.80, 2.13, 1.46; O5–H12 2.65, 1.19, 0.96